Computed reactions and barriers (electronic energies, gas phase; products apart; from a machine-learned potential)

CC1=CN[CH:4]=C(C)[CH:3]1[S:2]N=[CH2:1] → CC1=CN[CH:4]([CH2:1]N=[S:2])C(C)=[CH:3]1 ([3,3] sigmatropic shift): broken S2-C3; formed C1-C4; reaction energy 17.7 ± 2.1 kcal/mol; barrier 25.1 ± 0.8 kcal/mol

C=[N:1][S:2][CH:3]1C(C)=C[NH:4]C=C1C → C=[NH+:1][S-:2].Cc1c[n:4]cc(C)[cH:3]1 (fragmentation): broken S2-C3, N4-H5; formed N1-H5; reaction energy 4.2 ± 0.8 kcal/mol; barrier 45.1 ± 0.8 kcal/mol

C=NSC1[C:1](C)=[CH:2][NH:3]C=[C:4]1C → C=NS[C@H]1[C@@:1]2(C)[CH2:2][N:3]=C[C@@:4]12C (rearrangement): broken N3-H5; formed C1-C4, C2-H5; reaction energy 14.7 ± 0.8 kcal/mol; barrier 68.0 ± 0.8 kcal/mol